Calculated reactions (gas phase, no zero-point energy; relative to separate molecules; closed-shell steps only; from a machine-learned potential)

reaction, barrier (kcal/mol)
CN(P)C1(C)CO1>>C[C-](CO)[N+](C)=P  28.1 ± 0.5
CN(P)C1(C)CO1>>C=C(CO)N(C)P  43.4 ± 0.5
CN(P)C1(C)CO1>>C/N=C(/C)COP  54.2 ± 0.5
CN(P)C1(C)CO1>>C[NH+](P)C1(C)[CH-]O1  71.8 ± 0.5
CN(P)C1(C)CO1>>C=CN(C)P.C=O  79.5 ± 0.6
COC1=CSN1C=O.O=C1CNSC1>>COC12[CH-][S+]1N2C(O)N1CC(=O)CS1  31.2 ± 1.0
COC1=CSN1C=O.O=C1CNSC1>>COC12[CH-][S+]1N2C(O)OC1=CNSC1  36.1 ± 1.0
COC1=CSN1C=O.O=C1CNSC1>>COC1=CSN1C(O)OC1=CSNC1  37.8 ± 1.0
C=CC(C)(CC)/C(F)=C/N>>C=C[C@](C)(CC)[C@@H](F)[C]N  59.8 ± 0.7
C=CC(C)(CC)/C(F)=C/N>>CC[C@]1(C)[C@@H](C)[C@@]1(F)C=N  60.7 ± 0.7
C=CC(C)(CC)/C(F)=C/N>>CC[C@]1(C)[C@H](C)[C@@]1(F)C=N  62.9 ± 0.7
C=CC(C)(CC)/C(F)=C/N>>C=CC(C)(C=C=N)CC.F  73.6 ± 0.7
C=CC(C)(CC)/C(F)=C/N>>C#C.CC/C(C)=C(\F)CN  74.2 ± 0.7
C=C(C)NC=S.CC1=C(C)N(S)N1C>>C=C(C)N[C@H](S)[C@]1(C)C(=C)N(S)N1C  34.7 ± 1.0
C=C1SC12CN2.CC1=CCC1>>CC1=CC[C@H]1[C@@]1(C)S[C@@]12CN2  30.7 ± 0.8
C=C1SC12CN2.CC1=CCC1>>CC1=CC[C@H]1C[C@H]1S[C@]12CN2  32.3 ± 0.8
C=C1SC12CN2.CC1=CCC1>>C=C1CC[C@H]1C[C@@H]1S[C@@]12CN2  35.8 ± 0.8
C=C1SC12CN2.CC1=CCC1>>C=C1CC[C@H]1C[C@@H]1S[C@]12CN2  36.0 ± 0.8
NCC1=NC1=O.O=C1C=NC1>>NCC1(N=C=O)C=NCC1=O  31.1 ± 0.8
NCC1=NC1=O.O=C1C=NC1>>NC[C@H]1C(=O)N1[C@H]1N=CC1=O  36.9 ± 0.8
NCC1=NC1=O.O=C1C=NC1>>O=C1N=C1CNC1NCC1=O  44.9 ± 0.8
NCC1=NC1=O.O=C1C=NC1>>C=NCC(=O)NCC1=NC1=O  48.5 ± 0.9
NCC1=NC1=O.O=C1C=NC1>>NCC1=N[C@]1(O)[C@H]1N=CC1=O  50.5 ± 0.8
POC1CC=NC2=C1C2>>C=C1[C]N=CCC1OP  25.3 ± 0.6
POC1CC=NC2=C1C2>>PO[C@H]1C=CN=C2C[C@@H]21  38.8 ± 0.6
POC1CC=NC2=C1C2>>C=C/N=C1/C/C1=C/OP  40.1 ± 0.7
POC1CC=NC2=C1C2>>POC1=C2CC2=NCC1  45.5 ± 0.7
CC(=O)C(=N)CF>>C=C(O)C(=N)CF  71.7 ± 0.5
CC(=O)C(=N)CF>>C.N#CCF.[C-]#[O+]  79.0 ± 0.9
CC(=O)C(=N)CF>>CC(=O)/C(N)=C\F  91.3 ± 0.5
CC(=O)C(=N)CF>>CC1(O)N=C1CF  92.4 ± 0.5
CC(=O)C(=N)CF>>CC(=O)CC(=N)F  96.6 ± 0.5
CN(C)[SiH2]Cl.O=C1CN1[SiH3]>>CN(C)C(=O)CN([SiH3])[SiH2]Cl  6.8 ± 0.7
CN(C)[SiH2]Cl.O=C1CN1[SiH3]>>CN(C)[SiH](Cl)CN([SiH3])C=O  42.6 ± 0.8
FCC1CCNS1>>FC1CCNSC1  61.2 ± 0.5
FCC1CCNS1>>F/C=C/CCNS  64.7 ± 2.1
FCC1CCNS1>>NCCC(=S)CF  67.8 ± 0.5
FCC1CCNS1>>C=C1CCNS1.F  70.8 ± 0.5
FCC1CCNS1>>C=CSNCCF  96.1 ± 0.6
FCC1CCNS1>>C=NSC(C)CF  103.4 ± 0.5
CNN(C)C=O.NC(O)C(F)=S>>CNN(C)[C@H](O)O[C@H](N)C(F)=S  28.2 ± 0.8
CCCC(N)NN>>CCC/C=N/N.N  57.0 ± 0.5
CCCC(N)NN>>CCCC=N.NN  62.0 ± 0.5
CCCC(N)NN>>CC/C=C\NN.N  74.5 ± 0.5
CCCC(N)NN>>CCCC(=N)N.N  79.0 ± 0.5
CCCC(N)NN>>CCC.N/C=N\N  87.3 ± 0.5